Easiest reactions found, calculated (electronic energies, gas phase; products apart; closed-shell steps only)

product, barrier, reaction energy (kcal/mol)

From COC(=O)C1C=CC1
C=C/C=C/C(=O)OC	31.9 ± 0.4	-14.1 ± 0.3
C=C/C=C\C(=O)OC	34.1 ± 0.5	-12.7 ± 0.3
CO/C(O)=C1/C=CC1	74.7 ± 0.3	+28.0 ± 0.3

---

From C=C1NOCNB1C
CB(NC=O)C(C)=N	43.9 ± 0.6	-46.0 ± 0.6
CB1NCON=C1C	51.9 ± 0.6	-13.6 ± 0.6
[CH-]=C1[NH2+]OCNB1C	69.6 ± 0.6	+62.8 ± 0.6

---

From CO/C(=N\F)C(=S)CCO
C=C(S)/C(=N/F)OC.C=O	37.0 ± 0.7	+22.3 ± 0.7
COC1(NF)OCCC1=S	50.7 ± 0.7	-1.0 ± 0.7
CO/C(NF)=C1\CCOS1	53.8 ± 0.7	+13.2 ± 0.8
COC(=N\F)/C(S)=C/CO	63.6 ± 0.7	+0.5 ± 0.7
C=O.OCCC(S)=C=NF	64.5 ± 0.7	+33.1 ± 0.7
CO/C(=N\F)C1CCOS1	71.7 ± 0.7	+0.7 ± 0.7

---

From FC(F)(F)C1C=C(Br)C1
C=C(Br)/C=C/C(F)(F)F	37.9 ± 0.6	-6.5 ± 0.6
C=C(Br)/C=C\C(F)(F)F	39.6 ± 0.7	-0.6 ± 0.6
F.FC(F)=C1C=C(Br)C1	78.2 ± 0.6	+32.8 ± 0.6
FC1CC(Br)=CC1(F)F	95.6 ± 0.6	-10.2 ± 0.6
FC1(F)[C@H]2C[C@](F)(Br)[C@H]21	102.7 ± 0.6	+23.8 ± 0.6

---

From C=C(Br)C1(F)CC1
FC1=C(Br)CCC1	51.5 ± 2.1	-25.2 ± 0.5
C=C/C(F)=C(\C)Br	61.0 ± 2.1	-12.3 ± 0.5
C=C(Br)/C(F)=C\C	63.8 ± 0.5	-8.8 ± 0.5
Br.C#CC1(F)CC1	65.6 ± 0.5	+33.4 ± 0.5
C=C1CCC1(F)Br	71.0 ± 0.5	-6.1 ± 0.5
C=CC(F)C(=C)Br	71.1 ± 0.6	-5.6 ± 0.5
C=C(Br)C1=CC1.F	75.9 ± 0.5	+32.2 ± 0.5

---

From N#CC1C=C(c2ccccc2)C1
C=C(/C=C/C#N)c1ccccc1	32.6 ± 0.9	-7.6 ± 0.8

---

From C=CC1C=C(C(=O)OC)C1
C=C/C=C\C(=C)C(=O)OC	36.9 ± 0.5	-8.7 ± 0.4
COC(=O)[C@@]12C[C@H]3[C@@H](C1)[C@H]32	65.0 ± 0.5	+12.5 ± 0.4

---

From C=C=C(C=C)O/N=C\N
C=CC(=O)C(=C)/N=C\N	33.3 ± 2.1	-57.6 ± 0.6
C=C1CC=C1O/N=C\N	33.5 ± 0.6	-8.7 ± 0.6
C=CC#CCC(N)N=O	44.4 ± 0.6	+12.0 ± 0.6
C#C/C(=C\C)O/N=C\N	45.2 ± 0.6	-2.1 ± 0.6
C=C=C=CCC(N)N=O	51.3 ± 0.7	+21.8 ± 0.6
C=CC1=CCN(C=N)O1	68.0 ± 0.6	-20.1 ± 0.6